Calculated reactions, lowest barriers found (electronic energies, gas phase; products apart; ±1.4 kJ/mol)

Reactions of C[C@]1(OCO)O[C@H]1O

| product | barrier (kJ/mol) | reaction energy (kJ/mol) | kind |
|---|---|---|---|
| CC(O)(C=O)OCO | 148 | -55 |  |
| C=O.C[C@]1(O)O[C@H]1O | 208 | 72 | loss of formaldehyde |